Calculated barriers (gas phase, no zero-point energy; relative to separate molecules)

NCOS[C:4]#[N:3].O[CH:1]1C=C[CH:2]=N1 → NCOS/[CH:4]=[N:3]/[CH:2]1C=C[C:1](O)=N1 (addition): broken C1–H5; formed C2–N3, H5–C4; barrier 1.26 ± 0.04 eV

* * *

CNCC(C=C(C)[CH3:2])=[CH2:1] → CNC/C(=C/C(C)=[CH2:2])[CH3:1] ([1,5] hydrogen shift): broken C2–H3; formed C1–H3; barrier 1.68 ± 0.03 eV

CNCC(C=[C:2](C)C)=[CH2:1] → CNCC1=C[C:2](C)(C)[CH2:1]1 (ring closure (ring of 4)): formed C1–C2; barrier 2.03 ± 0.03 eV

CNCC(C=C(C)[CH3:2])=[CH2:1] → CNCC1=CC(C)=[CH:2][CH2:1]1.[H:3][H:4] (loss of hydrogen): broken C2–H3, C2–H4; formed C1–C2, H3–H4; barrier 4.31 ± 0.09 eV